Computed reactions and their energies (gas phase, electronic energies; products apart, ions in contact; machine-learned potential, ±3 kJ/mol)

C=C=C(O)C(C=N)SC=S

| product | reaction energy (kJ/mol) | kind |
|---|---|---|
| C=C(SC=S)/C(O)=C/C=N | -118 | [3,3] sigmatropic shift |
| C=C1C(=O)[C@@H](C=N)S[C@H]1S | -148 |  |
| C=C=C(O)/C=C/NSC=S | +35 | [3,3] sigmatropic shift |
| C=C/C(O)=C/C=N.S=C=S | -154 |  |
| C#N.C=C/C(O)=C/SC=S | -26 | loss of hydrogen cyanide |
| C=C=C=O.N/C=C\SC=S | +83 |  |

* * *

CN/C=C(/Cl)OC(C)N

| product | reaction energy (kJ/mol) | kind |
|---|---|---|
| CC=[NH2+].CNC=C=O.[Cl-] | +100 |  |
| CC=N.CNCC(=O)Cl | +9 |  |
| C=CN.CNCC(=O)Cl | +21 |  |
| CC=N.CN/C=C(\O)Cl | +75 |  |
| C=CO/C(Cl)=C\NC.N | +106 | loss of ammonia |